Isomers by computed energy, kcal/mol (gas phase, no zero-point energy; best shapes found; machine-learned potential, ±0.6 kcal/mol)

N#C/C=C1\N=CSC1=N < N#CC(=C=NC=S)C=N < N#CC#C/N=C\SC=N < N#CC1=C=N[C@H]2S[C@H]2N1
0.0, 38.6, 45.5, 55.8

---

C=C(C)CC(Br)C(=C)C < C=C(C)C(Br)C/C=C/C < C=C(C)C(Br)/C=C/CC < C=C(C)C(Br)/C=C\CC < CC(C)(Br)/C=C/C1CC1 < C=C(C)C(Br)CC1CC1
0.0, 0.8, 1.8, 3.1, 6.4, 8.3